Calculated reactions, lowest barriers found (gas phase, no zero-point energy; reactants and products apart; machine-learned potential)

Reactions of C=C1CC=C1C(C)Br
  C=C=C(C=C)C(C)Br   energy change 19 ± 2 kJ/mol, Ea = 172 ± 2 kJ/mol  (ring opening)
  Br.C=CC1=CCC1=C   energy change 84 ± 2 kJ/mol, Ea = 209 ± 2 kJ/mol  (loss of hydrogen bromide)
  C=C1CC[C@]12C[C@H]2Br   energy change 39 ± 2 kJ/mol, Ea = 338 ± 9 kJ/mol
  C[C@H](Br)C1=C[C@H]2C[C@@H]12   energy change 75 ± 2 kJ/mol, Ea = 341 ± 9 kJ/mol
  CC1=CC=C1C(C)Br   energy change 130 ± 2 kJ/mol, Ea = 352 ± 2 kJ/mol  ([1,3] hydrogen shift)


Reactions of CC1OCO/C(=C(\S)Cl)O1
  C=COCOC(=O)C(S)Cl   energy change -23 ± 3 kJ/mol, Ea = 201 ± 3 kJ/mol
  CC1OCOC(=C=S)O1.Cl   energy change 108 ± 3 kJ/mol, Ea = 242 ± 3 kJ/mol  (loss of hydrogen chloride)


Reactions of NC/C=C\[SiH3].OCC(S)CS
  NC[C@H](C[SiH3])OC[C@H](S)CS   energy change -68 ± 3 kJ/mol, Ea = 209 ± 3 kJ/mol  (addition)
  NC[C@H](C[SiH3])S[C@@H](CO)CS   energy change -98 ± 3 kJ/mol, Ea = 216 ± 3 kJ/mol  (addition)
  CC(S)CS.NC/C=C\[SiH2]O   energy change -192 ± 3 kJ/mol, Ea = 307 ± 3 kJ/mol
  NC[C@H](CO)[C@@H]([SiH3])[C@@H](S)CS   energy change -79 ± 3 kJ/mol, Ea = 368 ± 9 kJ/mol


Reactions of CC[C@]1(C[SiH3])N[C@]1(F)PO
  CCC1(C[SiH3])N/C1=[PH+]\[O-].F   energy change 125 ± 3 kJ/mol, Ea = 142 ± 3 kJ/mol  (loss of hydrogen fluoride)
  C=C(CC)C(=N)PO.F[SiH3]   energy change -148 ± 3 kJ/mol, Ea = 171 ± 3 kJ/mol


Reactions of C=C(CSC(C)(C)S)OC
  COC1(C)CSC(C)(C)S1   energy change -76 ± 3 kJ/mol, Ea = 163 ± 3 kJ/mol
  C=C(CS)OC.CC(C)=S   energy change 75 ± 3 kJ/mol, Ea = 165 ± 3 kJ/mol
  C=C(CSC(=C)C)OC.S   energy change 90 ± 3 kJ/mol, Ea = 257 ± 3 kJ/mol  (loss of hydrogen sulfide)
  COC1CSC(C)(C)SC1   energy change -67 ± 3 kJ/mol, Ea = 258 ± 9 kJ/mol
  C=C(C)S.C=C(CS)OC   energy change 93 ± 3 kJ/mol, Ea = 286 ± 3 kJ/mol
  C=C=CSC(C)(C)S.CO   energy change 137 ± 3 kJ/mol, Ea = 323 ± 3 kJ/mol  (loss of methanol)
  C#CCSC(C)(C)S.CO   energy change 150 ± 3 kJ/mol, Ea = 343 ± 3 kJ/mol  (loss of methanol)
  C.C=C(CSC(C)=S)OC   energy change 52 ± 3 kJ/mol, Ea = 350 ± 9 kJ/mol  (loss of methane)


Reactions of CSNC(C)=O.O=C=C1SC1F
  CC(=O)N[S+](C)C1=C([O-])SC1F   energy change -102 ± 4 kJ/mol, Ea = 52 ± 4 kJ/mol
  C=C(NSC)O/C(O)=C1/SC1F   energy change 36 ± 4 kJ/mol, Ea = 113 ± 4 kJ/mol  (addition)
  CS/[NH+]=C(/C)OC(F)C([S-])=C=O   energy change 96 ± 4 kJ/mol, Ea = 123 ± 4 kJ/mol
  CSN(C(C)=O)C(=O)[C@H]1S[C@@H]1F   energy change -181 ± 4 kJ/mol, Ea = 133 ± 4 kJ/mol  (addition)